Lowest calculated barriers found (gas phase, electronic energies; products apart; closed-shell steps only; machine-learned potential)

COP(C)(=O)OCS(C)=O
* [CH2-][S+]1COP(C)(O)(OC)O1, activation energy 46 ± 1 kcal/mol, ΔE 37 ± 1 kcal/mol
* [CH2-][S+](O)COP(C)(=O)OC, activation energy 50 ± 1 kcal/mol, ΔE 25 ± 1 kcal/mol
* COP(C)(=O)O[CH-][S+](C)O, activation energy 53 ± 1 kcal/mol, ΔE 29 ± 1 kcal/mol
* COP1(C)(O)OC1S(C)=O, activation energy 54 ± 1 kcal/mol, ΔE 45 ± 1 kcal/mol
* C=P(O)(OC)OCS(C)=O, activation energy 65 ± 1 kcal/mol, ΔE 34 ± 1 kcal/mol
* COP12(C)OC[SH](CO1)O2, activation energy 97 ± 1 kcal/mol, ΔE 63 ± 1 kcal/mol

---

COP(=O)(CC(C)=O)OC
* C=C1CP(O)(OC)(OC)O1, activation energy 49 ± 1 kcal/mol, ΔE 32 ± 1 kcal/mol
* COP(=O)(/C=C(/C)O)OC, activation energy 55 ± 1 kcal/mol, ΔE 0 ± 1 kcal/mol
* C=C(O)CP(=O)(OC)OC, activation energy 55 ± 1 kcal/mol, ΔE 10 ± 1 kcal/mol
* COP(O)(=CC(C)=O)OC, activation energy 59 ± 1 kcal/mol, ΔE 32 ± 1 kcal/mol
* COP(=O)(/C=C(\C)O)OC, activation energy 61 ± 1 kcal/mol, ΔE 8 ± 1 kcal/mol
* COP1(O)(CC(C)=O)CO1, activation energy 69 ± 1 kcal/mol, ΔE 49 ± 1 kcal/mol
* C=C=O.COP(C)(=O)OC, activation energy 91 ± 1 kcal/mol, ΔE 27 ± 1 kcal/mol

---

COP(=O)(Cc1ccco1)OC
* COP(O)(=Cc1ccco1)OC, activation energy 62 ± 1 kcal/mol, ΔE 34 ± 1 kcal/mol
* COP1(O)(OC)CC2=C1C=CO2, activation energy 73 ± 1 kcal/mol, ΔE 56 ± 1 kcal/mol
* COP(=O)(C=C=C/C=C\O)OC, activation energy 87 ± 1 kcal/mol, ΔE 36 ± 1 kcal/mol

---

COP(=O)(CN(C)C)OC
* COP1(O)(CN(C)C)CO1, activation energy 68 ± 1 kcal/mol, ΔE 49 ± 1 kcal/mol
* COP1(O)(OC)CN(C)C1, activation energy 73 ± 1 kcal/mol, ΔE 45 ± 1 kcal/mol
* C=NC.COP(C)(=O)OC, activation energy 86 ± 2 kcal/mol, ΔE 11 ± 1 kcal/mol
* CCOP(=O)(CNC)OC, activation energy 109 ± 1 kcal/mol, ΔE -8 ± 1 kcal/mol

---

C#CCP(=O)(OC)OC
* C#CC=P(O)(OC)OC, activation energy 58 ± 1 kcal/mol, ΔE 32 ± 1 kcal/mol
* C#CCP1(O)(OC)CO1, activation energy 68 ± 1 kcal/mol, ΔE 48 ± 1 kcal/mol
* COP(=O)(OC)C1C=C1, activation energy 78 ± 1 kcal/mol, ΔE 20 ± 1 kcal/mol
* COP1(OC)=CC=CO1, activation energy 94 ± 1 kcal/mol, ΔE 18 ± 1 kcal/mol

---

C=CCCP(=O)(OC)OC
* C=CCC=P(O)(OC)OC, activation energy 67 ± 1 kcal/mol, ΔE 44 ± 1 kcal/mol
* C=CCCP1(O)(OC)CO1, activation energy 67 ± 1 kcal/mol, ΔE 49 ± 1 kcal/mol
* C=CC1CP1(O)(OC)OC, activation energy 72 ± 1 kcal/mol, ΔE 57 ± 1 kcal/mol
* CCC1CCP(=O)(OC)O1, activation energy 74 ± 1 kcal/mol, ΔE -22 ± 1 kcal/mol
* C=C.C=CP(=O)(OC)OC, activation energy 79 ± 2 kcal/mol, ΔE 27 ± 1 kcal/mol
* COP(=O)(O)CCC1CC1, activation energy 82 ± 1 kcal/mol, ΔE -7 ± 1 kcal/mol
* COP1(O)(OC)CC=CC1, activation energy 90 ± 1 kcal/mol, ΔE 35 ± 1 kcal/mol
* COP1(OC)=CCCCO1, activation energy 99 ± 1 kcal/mol, ΔE 35 ± 1 kcal/mol

---

COP(=O)(CSC)OC
* COP(O)(=CSC)OC, activation energy 62 ± 1 kcal/mol, ΔE 33 ± 1 kcal/mol
* C=P(O)(OC)OC.C=S, activation energy 64 ± 1 kcal/mol, ΔE 66 ± 1 kcal/mol
* COP1(O)(OC)CSC1, activation energy 65 ± 1 kcal/mol, ΔE 40 ± 1 kcal/mol
* C.C=[S+]CP(=O)([O-])OC, activation energy 82 ± 1 kcal/mol, ΔE 45 ± 1 kcal/mol
* COP1(OC)(SC)CO1, activation energy 99 ± 1 kcal/mol, ΔE 52 ± 1 kcal/mol

---

COP(C)(=O)OCBr
* C=O.COP(C)(=O)Br, activation energy 56 ± 1 kcal/mol, ΔE 23 ± 1 kcal/mol
* COP1(C)(O)OC1Br, activation energy 60 ± 1 kcal/mol, ΔE 46 ± 1 kcal/mol
* C=P(O)(OC)OCBr, activation energy 67 ± 1 kcal/mol, ΔE 43 ± 1 kcal/mol
* CP1(O)(OCBr)CO1, activation energy 69 ± 1 kcal/mol, ΔE 45 ± 1 kcal/mol
* C=[P+]([O-])OC.OCBr, activation energy 76 ± 1 kcal/mol, ΔE 69 ± 1 kcal/mol

---

COP(C)(=O)OCc1ccc(F)cc1
* C=P(O)(OC)OCc1ccc(F)cc1, activation energy 66 ± 1 kcal/mol, ΔE 43 ± 1 kcal/mol

---

C=C(C)CP(=O)(OC)OC
* C=C(C)COP(OC)OC, activation energy 72 ± 1 kcal/mol, ΔE 34 ± 1 kcal/mol
* COP(=O)(C=C(C)C)OC, activation energy 76 ± 1 kcal/mol, ΔE -2 ± 1 kcal/mol
* C=C=C.C=P(O)(OC)OC, activation energy 92 ± 1 kcal/mol, ΔE 79 ± 1 kcal/mol
* COP1(=O)CC(C)(C)CO1, activation energy 94 ± 1 kcal/mol, ΔE -18 ± 1 kcal/mol
* CO[PH]1(OC)C=C(C)CO1, activation energy 110 ± 1 kcal/mol, ΔE 40 ± 1 kcal/mol

---

COP(C)(=O)OC[N+](=O)[O-]
* C=O.COP(C)(=O)ON=O, activation energy 54 ± 1 kcal/mol, ΔE 22 ± 1 kcal/mol
* COP(C)(=O)OCON=O, activation energy 58 ± 1 kcal/mol, ΔE -2 ± 1 kcal/mol
* COP1(C)(OCN=O)OO1, activation energy 86 ± 1 kcal/mol, ΔE 74 ± 1 kcal/mol

---

COP(C)(=O)OCCC(=O)O
* C=CC(=O)O.COP(C)(=O)O, activation energy 41 ± 1 kcal/mol, ΔE 13 ± 1 kcal/mol
* C=P(O)(OC)OCCC(=O)O, activation energy 65 ± 1 kcal/mol, ΔE 39 ± 1 kcal/mol
* CP1(O)(OCCC(=O)O)CO1, activation energy 68 ± 1 kcal/mol, ΔE 49 ± 1 kcal/mol
* CCOP(C)(=O)OC.O=C=O, activation energy 81 ± 1 kcal/mol, ΔE -6 ± 1 kcal/mol
* CO[PH](C)=O.O=CCC(=O)O, activation energy 94 ± 1 kcal/mol, ΔE 43 ± 1 kcal/mol
* COP(C)(=O)OCCO.[C-]#[O+], activation energy 114 ± 1 kcal/mol, ΔE 23 ± 1 kcal/mol